Lowest calculated barriers found (gas phase, electronic energies; reactants and products apart; closed-shell steps only)

Reactions of CO/N=C(\C#N)OC1(C)CO1
* C=C1CO1.CONC(=O)C#N, Ea = 203 ± 3 kJ/mol   reaction energy +102 ± 3 kJ/mol
* CON(CC(C)=O)C(=O)C#N, Ea = 239 ± 3 kJ/mol   reaction energy -140 ± 3 kJ/mol
* C=C1CO1.CO/N=C(/O)C#N, Ea = 247 ± 3 kJ/mol   reaction energy +117 ± 3 kJ/mol
* CO/N=C(\C#N)OC(C)C=O, Ea = 247 ± 3 kJ/mol   reaction energy -73 ± 3 kJ/mol
* C=C(CO)O/C(C#N)=N/OC, Ea = 269 ± 3 kJ/mol   reaction energy -19 ± 3 kJ/mol
* CN=C=C(N=O)OC1(C)CO1, Ea = 315 ± 3 kJ/mol   reaction energy +130 ± 3 kJ/mol

* * *

Reactions of C=NC1(C)N=C=C(C)O1
* C=N/C(C)=[O+]/[C-](C)C#N, Ea = 84 ± 9 kJ/mol   reaction energy -69 ± 9 kJ/mol
* C#N.Cc1cnc(C)o1, Ea = 131 ± 3 kJ/mol   reaction energy -302 ± 3 kJ/mol

* * *

Reactions of CC[C@@H]1[C@H](C)[C@@]1(C)O
* CCC(CC)C(C)=O, Ea = 284 ± 1 kJ/mol   reaction energy -93 ± 1 kJ/mol
* CCCC(C)C(C)=O, Ea = 284 ± 1 kJ/mol   reaction energy -93 ± 1 kJ/mol
* C=C1[C@@H](C)[C@H]1CC.O, Ea = 317 ± 1 kJ/mol   reaction energy +100 ± 1 kJ/mol
* CCC1=C(C)C1C.O, Ea = 342 ± 1 kJ/mol   reaction energy +132 ± 1 kJ/mol
* CCC1C(C)=C1C.O, Ea = 342 ± 1 kJ/mol   reaction energy +132 ± 1 kJ/mol
* C=C(O)C(C)CCC, Ea = 373 ± 8 kJ/mol   reaction energy -47 ± 1 kJ/mol
* C.CC[C@H]1C(=O)[C@H]1C, Ea = 408 ± 2 kJ/mol   reaction energy +96 ± 1 kJ/mol

* * *

Reactions of CC(C)=CC(=O)CN(C)S
* C=C(C)/C=C(\O)CN(C)S, Ea = 145 ± 3 kJ/mol   reaction energy +30 ± 3 kJ/mol
* CC(C)/C=C(\[O-])C[N+](C)=S, Ea = 190 ± 9 kJ/mol   reaction energy +124 ± 9 kJ/mol
* C=[N+](C)[S-].CC(C)=CC=O, Ea = 217 ± 3 kJ/mol   reaction energy +106 ± 3 kJ/mol
* CC(C)C1SN(C)CC1=O, Ea = 275 ± 3 kJ/mol   reaction energy -52 ± 3 kJ/mol
* CC(C)=C/C(O)=C\N(C)S, Ea = 276 ± 3 kJ/mol   reaction energy +50 ± 3 kJ/mol
* CC(C)=C=C(O)CN(C)S, Ea = 311 ± 3 kJ/mol   reaction energy +111 ± 3 kJ/mol

* * *

Reactions of C=NC(=S)Cl.F[C@@H]1O[C@]1(F)Br
* C=N[C-](Cl)[S+](Br)C(F)C(=O)F, Ea = 79 ± 3 kJ/mol   reaction energy -77 ± 3 kJ/mol
* F[C@]1(Br)O[C@]1(F)C/N=C(\S)Cl, Ea = 144 ± 4 kJ/mol   reaction energy -108 ± 3 kJ/mol
* F[C@@H]1N(C(=S)Cl)CO[C@]1(F)Br, Ea = 149 ± 3 kJ/mol   reaction energy -224 ± 3 kJ/mol

* * *

Reactions of CC1=C(N)C(N)=CC1
* CC1C=CC(N)=C1N, Ea = 153 ± 2 kJ/mol   reaction energy +24 ± 2 kJ/mol
* C=C1CCC(N)=C1N, Ea = 315 ± 2 kJ/mol   reaction energy +2 ± 2 kJ/mol
* CC1CC=C(N)C1=N, Ea = 325 ± 2 kJ/mol   reaction energy -19 ± 2 kJ/mol
* CC(=C=N)C/C=[C-]/[NH3+], Ea = 423 ± 2 kJ/mol   reaction energy +392 ± 2 kJ/mol
* CC1=C([NH-])C(=[NH2+])CC1, Ea = 482 ± 2 kJ/mol   reaction energy +96 ± 2 kJ/mol